Computed reactions, easiest found (electronic energies, gas phase; products apart; closed-shell steps only; ±0.6 kcal/mol)

From NCCN(N)C(=C=O)CN

| product | barrier (kcal/mol) | reaction energy (kcal/mol) | kind |
|---|---|---|---|
| N=NCCN.NCC#CO | 48.8 | 38.4 |  |
| NCCN(N)C1CNC1=O | 62.5 | -23.2 |  |
| NCCN1NC(O)=C1CN | 68.4 | 7.1 |  |

* * *

From CCC1(C(C)C)CCOO1

| product | barrier (kcal/mol) | reaction energy (kcal/mol) | kind |
|---|---|---|---|
| CC=O.CCC(=O)C(C)C | 44.8 | -46.4 | loss of acetaldehyde |
| C/C=C(/CCOO)C(C)C | 64.6 | 18.4 |  |

* * *

From C#C/C(F)=C/C(C)(N)O

| product | barrier (kcal/mol) | reaction energy (kcal/mol) | kind |
|---|---|---|---|
| C#C/C(F)=C/C(C)=O.N | 44.8 | 5.6 | loss of ammonia |
| C#C/C(F)=C/C(C)=N.O | 53.5 | 9.6 | loss of water |
| C#CC(=C)F.CC(N)=O | 62.4 | -2.4 |  |
| C=C=C(F)[C@H]1O[C@]1(C)N | 75.8 | 11.8 |  |
| C#C[C@H](F)[C@@H]1O[C@@]1(C)N | 78.6 | 13.2 |  |
| C=C=C(F)[C@H]1C[C@@]1(N)O | 80.4 | 9.9 |  |